Easiest calculated reactions found for COCCC=C=O, by partner (gas phase, electronic energies; relative to separate molecules; closed-shell steps only)

hydrogen chloride: COCCCC(=O)Cl, barrier 12 ± 1 kcal/mol, ΔE -30 ± 1 kcal/mol
formic acid: COCC/C=C(\O)OC=O, barrier 12 ± 1 kcal/mol, ΔE -9 ± 1 kcal/mol
performic acid: COCCCC(=O)OOC=O, barrier 21 ± 1 kcal/mol, ΔE -36 ± 1 kcal/mol
1,3-butadiene: C=C[C@@H]1CC(=O)[C@H]1CCOC, barrier 24 ± 1 kcal/mol, ΔE -23 ± 1 kcal/mol
nitrone: COCCC#COCN(C)O, barrier 30 ± 1 kcal/mol, ΔE 13 ± 1 kcal/mol
methanol: COCC/C=C(/O)OC, barrier 30 ± 1 kcal/mol, ΔE -13 ± 1 kcal/mol
methylenetrimethylphosphorane: C=P(C)(C)CO/C=C/CCOC, barrier 64 ± 2 kcal/mol, ΔE -3 ± 1 kcal/mol